Isomers, calculated energies in eV (electronic energies, gas phase; best shapes found; ±0.02 eV)

| isomer | energy |
|---|---|
| CCC(C=O)CCl | 0.00 |
| CC/C(=C/Cl)CO | 0.48 |
| CCC1(CCl)CO1 | 0.81 |

| isomer | energy |
|---|---|
| CC/C(C)=C(\C)C(N)=O | 0.00 |
| CC/C(C)=C(\C)C(=N)O | 0.46 |
| C=C(CC)/C(C)=C(/N)O | 0.87 |

| isomer | energy |
|---|---|
| CC#CC(C)(F)F | 0.00 |
| CC1CC1=C(F)F | 0.60 |
| CC1=C(F)C1(C)F | 1.02 |

| isomer | energy |
|---|---|
| N=C=CCC(O)F | 0.00 |
| NC#CCC(O)F | 0.47 |
| N/C(F)=C1\CC1O | 0.94 |